Reactions found by calculation (electronic energies, gas phase; closed-shell steps only)

NC[C@@H:3]1[CH2:1][C@H:2]1c1ccncc1>>NC[CH2:3][C:2](c1ccncc1)=[CH2:1]
broken C1–C3, C2–H4; formed C3–H4
barrier 73.0 ± 2.2 kcal/mol; ΔE = -7.0 ± 0.8 kcal/mol